[1,5] hydrogen shift, calculated barrier and reaction energy (gas phase, no zero-point energy; closed-shell steps only; from a machine-learned potential, ±0.03 eV)

barrier, reaction energy in eV
Nc1nc[nH]c1O | NC1=NCN=C1O | 2.03 | -0.18
CN1CC(F)=CC(=S)N1C | C=[N+]1C([S-])=CC(F)CN1C | 2.99 | 1.31
C=C/N=C(\N)C(C)(C)C(C)=O | C/C=N\C(=N)C(C)(C)C(C)=O | 1.42 | 0.12
CCC#CCc1ncc(C)o1 | C=C1C=NC(CC#CCC)O1 | 4.05 | 0.73